Calculated reactions, lowest barriers found (electronic energies, gas phase; relative to separate molecules; products apart, ions in contact; closed-shell steps only; from a machine-learned potential)

Reactions of NC(O)=C1[C@H](O)[C@H]1O
* NC(=O)C1=CC1O.O, reaction energy 0 ± 2 kJ/mol, barrier 115 ± 2 kJ/mol
* N=C(O)C1=CC1O.O, reaction energy +46 ± 2 kJ/mol, barrier 158 ± 2 kJ/mol
* N/C(O)=C\C(O)C=O, reaction energy -133 ± 2 kJ/mol, barrier 185 ± 2 kJ/mol
* NC(=O)C1=C(O)C1O.[H][H], reaction energy +76 ± 2 kJ/mol, barrier 263 ± 3 kJ/mol

Reactions of C[C@]1(Br)[C@H]2C(=N)C[C@H]21
* CC1=CC(=N)CC1Br, reaction energy -149 ± 2 kJ/mol, barrier 79 ± 9 kJ/mol
* C=CC(C)(Br)C=C=N, reaction energy -6 ± 2 kJ/mol, barrier 136 ± 3 kJ/mol
* C[C@]1(Br)C[C@H]1CC#N, reaction energy -88 ± 2 kJ/mol, barrier 343 ± 3 kJ/mol

Reactions of BC(C)N=C.C/[Si-]=[NH+]/C=C/O
* C=N[C@H](C)[BH2-][C@H](C=[OH+])/[NH+]=[Si-]/C, reaction energy -53 ± 3 kJ/mol, barrier -25 ± 3 kJ/mol

Reactions of C=CN(C)PC.COCCCBr
* C/C=[N+](/C)PC.C=CCOC.[Br-], reaction energy +43 ± 4 kJ/mol, barrier 250 ± 4 kJ/mol
* CPN(C)C(C)COCCCBr, reaction energy -78 ± 4 kJ/mol, barrier 348 ± 4 kJ/mol

Reactions of C/C(=C/O)C(S)CN
* C/C(C=O)=C\CN.S, reaction energy +55 ± 2 kJ/mol, barrier 133 ± 2 kJ/mol
* C/C(=C\S)CO.C=N, reaction energy +107 ± 2 kJ/mol, barrier 237 ± 2 kJ/mol
* C/C=C/O.NCC=S, reaction energy +107 ± 2 kJ/mol, barrier 252 ± 9 kJ/mol
* C/C(=C/O)C(N)CS, reaction energy -11 ± 2 kJ/mol, barrier 284 ± 3 kJ/mol
* C[C@H](C=O)[C@H](S)CN, reaction energy -26 ± 2 kJ/mol, barrier 291 ± 3 kJ/mol
* C/C(C=S)=C/O.CN, reaction energy +51 ± 2 kJ/mol, barrier 320 ± 2 kJ/mol

Reactions of NOC1=CN=C=NC1
* C=C(/C=N\C#N)ON, reaction energy -148 ± 2 kJ/mol, barrier 66 ± 2 kJ/mol
* NOc1cncnc1, reaction energy -271 ± 2 kJ/mol, barrier 242 ± 2 kJ/mol
* NO[C@H]1C=NC2=N[C@H]21, reaction energy +78 ± 2 kJ/mol, barrier 269 ± 2 kJ/mol
* N=C1C=C(ON)C=N1, reaction energy -190 ± 3 kJ/mol, barrier 288 ± 2 kJ/mol